Computed reactions, easiest found (gas phase, no zero-point energy; products apart; from a machine-learned potential, ±2 kJ/mol)

Start: CCC(C)(F)SC#N

| product | reaction energy (kJ/mol) | barrier (kJ/mol) | kind |
|---|---|---|---|
| C/C=C(/C)F.N=C=S | 64 | 184 |  |
| C/C=C(\C)F.N=C=S | 69 | 185 |  |
| C=C(F)CC.N=C=S | 72 | 186 |  |
| C=C(F)CC.N#CS | 107 | 215 |  |
| C=C(CC)SC#N.F | 65 | 257 | loss of hydrogen fluoride |
| C/C=C(\C)SC#N.F | 58 | 261 | loss of hydrogen fluoride |